[R]NC(=O)NOC(F)(F)F ([1,3] hydrogen shift): computed barriers for 5 substituents R (gas phase, electronic energies; closed-shell steps only; lowest routes found; machine-learned potential, ±0.8 kcal/mol)

R = aminomethyl: NCNC(=O)NOC(F)(F)F → NCN/C(O)=N\OC(F)(F)F

| R | barrier (kcal/mol) | reaction energy (kcal/mol) |
|---|---|---|
| ethyl | 44 | 9 |
| H | 44 | 7 |
| methoxymethyl | 44 | 8 |
| fluoromethyl | 45 | 8 |
| aminomethyl | 46 | 11 |